Lowest calculated barriers found (gas phase, no zero-point energy; machine-learned potential, ±2 kcal/mol)

product, barrier, reaction energy (kcal/mol)

Reactions of CC1=C[C]OC1=S
CC(=C=S)C=C=O	12.6	-28.5
CC1=C=COC1=S	82.0	9.0